Easiest reactions found, calculated (gas phase, no zero-point energy; relative to separate molecules; products apart, ions in contact; closed-shell steps only; from a machine-learned potential)

C[C@@H](Cl)C[C@@H](F)NO

| product | barrier (eV) | reaction energy (eV) | kind |
|---|---|---|---|
| CC(Cl)C/C=N\O.F | 2.07 ± 0.02 | 0.16 ± 0.02 | loss of hydrogen fluoride |
| C/C=C/C(F)NO.Cl | 2.40 ± 0.02 | 0.88 ± 0.02 | loss of hydrogen chloride |
| C=CCC(F)NO.Cl | 2.43 ± 0.03 | 0.95 ± 0.02 | loss of hydrogen chloride |
| CC(Cl)CC(=N)F.O | 2.87 ± 0.02 | -1.35 ± 0.02 | loss of water |
| CC(Cl)/C=C/F.NO | 3.21 ± 0.02 | 1.22 ± 0.02 |  |
| C[C@@H](Cl)CN[C@H](O)F | 3.74 ± 0.03 | -1.59 ± 0.02 |  |

* * *

C=C1NC1(F)C=C=O

| product | barrier (eV) | reaction energy (eV) | kind |
|---|---|---|---|
| N=C1CC(=O)C=C1F | 1.16 ± 0.02 | -2.28 ± 0.02 | [3,3] sigmatropic shift |
| C=C1NC(F)=CC1=O | 1.63 ± 0.03 | -2.14 ± 0.03 | [1,3] shift of a group |
| C=C1N=C1C=C=O.F | 2.13 ± 0.02 | 0.47 ± 0.02 | loss of hydrogen fluoride |
| C=C1NC1=C=C=O.F | 2.78 ± 0.03 | 1.27 ± 0.02 | loss of hydrogen fluoride |

* * *

CCCO[N+](=O)OC(C)(C)C

| product | barrier (eV) | reaction energy (eV) | kind |
|---|---|---|---|
| CC(C)(C)/[O+]=N\O.CCC=O | 2.16 ± 0.03 | -1.33 ± 0.03 |  |
| C=[O+]CC.CC(C)(C)ON=O | 2.16 ± 0.03 | -0.50 ± 0.03 |  |
| CCOC[N+](=O)OC(C)(C)C | 2.28 ± 0.03 | -0.93 ± 0.03 |  |
| CC(C)(C)ON=O.CCC=[OH+] | 2.80 ± 0.03 | -1.55 ± 0.03 |  |
| COCC/[O+]=N/OC(C)(C)C | 3.97 ± 0.04 | -0.62 ± 0.03 |  |

* * *

C[C@@H](F)OC(=O)[C@@H](C)N

| product | barrier (eV) | reaction energy (eV) | kind |
|---|---|---|---|
| C=CF.CC(N)C(=O)O | 2.40 ± 0.03 | 0.98 ± 0.03 |  |

* * *

CC(=O)[C@@H](C(=O)F)[C@H](C)O

| product | barrier (eV) | reaction energy (eV) | kind |
|---|---|---|---|
| C/C(O)=C\C(=O)F.CC=O | 1.41 ± 0.03 | 0.83 ± 0.03 | loss of acetaldehyde |
| C/C(O)=C/C(=O)F.CC=O | 1.59 ± 0.03 | 0.50 ± 0.03 | loss of acetaldehyde |
| CC(=O)[C@@H]1[C@H](C)O[C@@]1(O)F | 2.43 ± 0.03 | 0.70 ± 0.03 |  |
| C/C(O)=C(/C(=O)F)C(C)O | 2.50 ± 0.03 | 0.17 ± 0.03 | [1,3] hydrogen shift |
| C=C=O.CC(O)/C=C(\O)F | 3.17 ± 0.03 | 2.07 ± 0.03 | loss of ketene |

* * *

CC1SC=C1F.CSC(=S)S

| product | barrier (eV) | reaction energy (eV) | kind |
|---|---|---|---|
| CSC(=S)S[C@@H]1S[C@H](C)[C@H]1F | 0.80 ± 0.03 | -1.30 ± 0.03 | addition |
| CSC(=S)S[C@@]1(F)CS[C@H]1C | 0.94 ± 0.03 | -1.15 ± 0.03 | addition |

* * *

C=C=C(CC)C(=N)C(C)OC

| product | barrier (eV) | reaction energy (eV) | kind |
|---|---|---|---|
| C=C=C(C#N)CC.CCOC | 4.51 ± 0.03 | 0.49 ± 0.03 |  |

* * *

CC1=C[C@@H]2C[C@]12CBr

| product | barrier (eV) | reaction energy (eV) | kind |
|---|---|---|---|
| CC1=C(CBr)CC=C1 | 1.20 ± 0.09 | -1.96 ± 0.02 | ring opening |
| CC1C=CC=C1CBr | 3.27 ± 0.03 | -1.86 ± 0.02 |  |